Calculated reaction path (gas phase, electronic energies; ±3 kJ/mol)

C=C[C@@H]1[C@H]2[C@@H]1[C@@H]2S(C)(=O)=O → C/C=C\C1C=C1S(C)(=O)=O

20
reactant, positions in Å
C 0.034 -0.433 -1.093
C 0.255 0.463 0.086
C -0.214 1.037 -1.203
C -1.316 0.063 -1.498
S 1.928 0.837 0.506
C 2.366 -0.492 1.581
O 1.933 2.043 1.278
O 2.722 0.736 -0.684
C -2.515 -0.076 -0.627
C -2.651 -1.016 0.307
H 0.766 -1.007 -1.631
H -0.392 0.433 0.958
H 0.280 1.750 -1.835
H -1.527 -0.026 -2.560
H 1.705 -0.480 2.443
H 2.299 -1.430 1.037
H 3.391 -0.302 1.890
H -3.308 0.647 -0.786
H -1.870 -1.748 0.470
H -3.537 -1.077 0.920

20
transition state, 212 kJ/mol above the reactant
C 0.056 -0.094 -1.590
C 0.345 0.622 -0.258
C 0.069 1.352 -1.383
C -1.412 -0.233 -1.744
S 1.857 0.652 0.610
C 1.689 -0.692 1.742
O 1.919 1.867 1.362
O 2.901 0.318 -0.312
C -2.244 -0.359 -0.661
C -1.697 -0.640 0.616
H 0.822 -0.640 -2.127
H -0.620 0.316 0.551
H 0.034 2.316 -1.851
H -1.816 -0.010 -2.723
H 0.851 -0.502 2.406
H 1.558 -1.613 1.180
H 2.620 -0.721 2.303
H -3.280 -0.058 -0.751
H -0.986 -1.454 0.697
H -2.320 -0.502 1.491

20
product, 49 kJ/mol relative to the reactant
C -0.064 0.409 -1.676
C 0.974 0.827 -0.658
C 0.092 1.727 -0.952
C -1.113 -0.598 -1.365
S 2.340 0.347 0.299
C 1.688 -1.060 1.135
O 2.595 1.376 1.258
O 3.370 -0.090 -0.591
C -1.936 -0.696 -0.312
C -2.076 0.206 0.875
H 0.261 0.381 -2.712
H -1.364 1.024 0.886
H -0.309 2.712 -0.802
H -1.200 -1.372 -2.118
H 0.854 -0.744 1.756
H 1.377 -1.794 0.397
H 2.500 -1.447 1.746
H -2.607 -1.548 -0.313
H -1.951 -0.365 1.797
H -3.082 0.628 0.908

Bond lengths, start to saddle to product (Å; atoms in order): C2–H12 1.09, 1.30, 2.81; C3–C4 1.50, 2.20, 2.65; C10–H12 2.76, 1.44, 1.08


OC[C@H]1[C@H]2[C@H](B(O)O)[C@@H]12 → OC/C=C\C=C/B(O)O

18
reactant, positions in Å
C -0.986 -0.421 0.063
C 0.013 -1.534 0.064
C 0.168 -0.386 -0.877
C -0.066 0.772 0.051
C 0.943 -1.793 1.212
O 2.071 -2.492 0.697
B -0.606 2.093 -0.576
O -0.183 3.275 -0.038
O -1.475 1.998 -1.629
H -2.026 -0.448 -0.208
H -0.328 -2.452 -0.407
H 0.115 -0.387 -1.950
H 0.612 0.898 0.888
H 0.425 -2.399 1.962
H 1.249 -0.858 1.684
H 2.658 -2.695 1.427
H -0.531 4.063 -0.455
H -1.777 2.834 -1.986

18
transition state, 180 kJ/mol above the reactant
C -0.820 -0.466 -0.321
C -0.306 -1.633 0.316
C 0.316 -0.124 -1.216
C 0.047 0.810 -0.126
C 0.933 -1.756 1.123
O 1.893 -2.532 0.394
B -0.712 2.122 -0.498
O -0.283 3.266 0.115
O -1.745 2.073 -1.390
H -1.854 -0.373 -0.612
H -0.777 -2.578 0.065
H 1.207 -0.708 -1.403
H 0.693 0.885 0.745
H 0.685 -2.277 2.055
H 1.348 -0.784 1.385
H 2.560 -2.835 1.013
H -0.758 4.061 -0.127
H -2.149 2.916 -1.595

18
product, -110 kJ/mol relative to the reactant
C -0.404 -0.506 -0.153
C -0.319 -1.842 -0.043
C 0.664 0.431 0.150
C 0.573 1.778 0.115
C 0.848 -2.636 0.440
O 0.989 -3.753 -0.432
B -0.659 2.667 -0.213
O -0.451 4.019 -0.130
O -1.868 2.120 -0.557
H -1.339 -0.082 -0.493
H -1.181 -2.442 -0.309
H 1.620 0.001 0.423
H 1.478 2.322 0.363
H 0.649 -2.979 1.461
H 1.762 -2.042 0.458
H 1.685 -4.315 -0.088
H -1.211 4.564 -0.336
H -2.560 2.759 -0.730

Bond lengths, start to saddle to product (Å; atoms in order): C1–C4 1.51, 1.55, 2.50; C2–C3 1.49, 2.24, 2.48